Computed reactant, transition state and product (electronic energies, gas phase; ±0.6 kcal/mol)

CC12CC(C#N)=C1S2 → C[C@]12C[C@@]1(C#N)C2=S ([1,3] shift of a group)

13
reactant, positions in Å
C -1.96 0.60 -0.10
C -0.56 0.22 -0.47
C 0.69 0.71 0.30
C 1.11 -0.75 0.37
C 2.36 -1.37 0.59
N 3.40 -1.85 0.81
C 0.04 -1.12 -0.42
S -0.29 -0.70 -2.07
H -2.04 0.65 0.99
H -2.67 -0.14 -0.47
H -2.23 1.57 -0.51
H 0.48 1.26 1.21
H 1.40 1.26 -0.32

13
transition state, 3 kcal/mol above the reactant
C -1.97 0.66 -0.17
C -0.57 0.21 -0.28
C 0.68 0.68 0.47
C 1.13 -0.79 0.38
C 2.41 -1.37 0.48
N 3.47 -1.83 0.60
C 0.05 -1.07 -0.43
S -0.32 -0.99 -2.10
H -2.19 0.80 0.90
H -2.66 -0.06 -0.59
H -2.12 1.63 -0.66
H 0.50 1.15 1.44
H 1.33 1.31 -0.13

13
product, -35 kcal/mol relative to the reactant
C -1.65 0.26 0.27
C -0.33 0.45 -0.39
C 0.87 1.15 0.16
C 1.09 -0.29 -0.20
C 1.46 -1.34 0.68
N 1.78 -2.19 1.41
C 0.28 -0.37 -1.40
S -0.02 -1.27 -2.69
H -1.53 0.22 1.35
H -2.12 -0.65 -0.08
H -2.30 1.10 0.03
H 0.84 1.38 1.21
H 1.37 1.89 -0.46

Bond lengths, start to saddle to product (Å; atoms in order): C2-S8 1.86, 2.20, 2.90; C2-C4 2.11, 2.08, 1.62